Reactions found by calculation (gas phase, electronic energies; relative to separate molecules; ±1 kcal/mol)

reactant: FC(F)(F)c1c[cH:2]c([SiH2]Cl)c[cH:1]1.[CH2:3]=[PH:4]
product: FC(F)(F)C1=C[C@@H:2]2C([SiH2]Cl)=C[C@H:1]1[PH:4][CH2:3]2
bonds: formed C1–P4, C2–C3
barrier: 16.5 kcal/mol
reaction energy: -12.7 kcal/mol

reactant: FC(F)(F)[c:2]1cc[c:1]([SiH2]Cl)cc1.[CH2:3]=[PH:4]
product: FC(F)(F)[C@@:2]12C=C[C@@:1]([SiH2]Cl)(C=C1)[CH2:3][PH:4]2
bonds: formed C1–C3, C2–P4
barrier: 18.5 kcal/mol
reaction energy: -6.3 kcal/mol

reactant: C=[PH:3].FC(F)(F)c1ccc([SiH2]Cl)[cH:1][cH:2]1
product: C=[P:3][CH:1]1C([SiH2]Cl)=CC=C(C(F)(F)F)[CH2:2]1
bonds: broken P3–H4; formed C1–P3, C2–H4
barrier: 42.6 kcal/mol
reaction energy: 2.8 kcal/mol